Addition: 15 computed examples (electronic energies, gas phase; relative to separate molecules; closed-shell steps only; machine-learned potential)

reaction energy, barrier in kJ/mol
CO.N=C=NCOC(F)(F)F | COC(=N)NCOC(F)(F)F | -123 ± 3 | 122 ± 3
CC(=O)O.N=C=NC[SiH3] | CC(O)OC(=N)/N=C/[SiH3] | 8 ± 3 | 214 ± 3
Br.CCC1=CC(=O)NC1=O | CCC1=CC(=O)NC1(O)Br | 10 ± 3 | 64 ± 3
CN.CN=C=N | CNN(C)[C]N | 105 ± 2 | 256 ± 2
C=CC1=CC(=O)NC1=O.CNC | C=CC1(CNC)C=C(O)NC1=O | 11 ± 4 | 284 ± 9
Br.N=C=NCC(F)F | N/C(Br)=N/CC(F)F | -88 ± 3 | 30 ± 2
CN(C)C.N=C=NCCN | CN(C)C/C(N)=N\CCN | -100 ± 3 | 336 ± 3
CN.N=C=NCC1CO1 | N=C(CN)NCC1CO1 | -108 ± 3 | 323 ± 3
N=C=NCC(F)F.O=CO | N#CN(CC(F)F)OCO | 190 ± 3 | 324 ± 3
C=CC=C.CN=C=N | C=CCCC(=N)N=C | -71 ± 2 | 154 ± 2
O=C1C=C(F)C(=O)N1.S | O=C1CC(F)(S)C(=O)N1 | -97 ± 3 | 209 ± 3
C=P.O=C1C=C(CCO)C(=O)N1 | CPOCCC1=CC(=O)NC1=O | -149 ± 4 | 114 ± 4
C=P.CN(C)CN=C=N | C=PC(=N)NCN(C)C | -102 ± 3 | 177 ± 3
CN=C=N.CS | CNC(=N)SC | -96 ± 2 | 144 ± 2
O=C1C=C(S)C(=O)N1.c1cc[nH]c1 | O=C1C[C@](S)([C@@H]2C=CN=C2)C(=O)N1 | -19 ± 4 | 216 ± 4